[R]C=N with 1,3-butadiene ([4+2] cycloaddition): calculated barriers for 7 substituents R (gas phase, electronic energies; relative to separate molecules; lowest routes found; from a machine-learned potential, ±0.7 kcal/mol)

R = 2-thienyl: C=CC=C.N=Cc1cccs1 → C1=CCC(c2cccs2)NC1

| R | barrier (kcal/mol) | reaction energy (kcal/mol) |
|---|---|---|
| 2-thienyl | 21.8 | -29.7 |
| chloromethyl | 23.1 | -34.7 |
| trifluoromethyl | 23.7 | -37.8 |
| trimethylsilyl | 25.3 | -33.4 |
| cyclobutyl | 26.1 | -30.9 |
| fluoro | 26.7 | -28.5 |
| methylthio | 29.8 | -28.1 |